Loss of hydrogen fluoride, calculated (gas phase, no zero-point energy; products apart; closed-shell steps only; machine-learned potential, ±0.6 kcal/mol)

(barrier, reaction energy; kcal/mol)
C=C(/N=C\C)C(O)(F)N[SiH3] → C=C(/N=C\C)/C(O)=N/[SiH3].F: 28.8, 11.7
O=C(Br)C(=O)C(O)CCF → C=CC(O)C(=O)C(=O)Br.F: 66.0, 14.2
CCC(O)(F)CNC → C/C=C(\O)CNC.F: 59.0, 20.9
OC#C/C(F)=C\S → F.O=C=C=C=CS: 59.2, 1.5
C=C(/N=C\C)C(O)(F)N[SiH3] → C=C(/N=C\C)C(=O)N[SiH3].F: 19.3, -6.7
F[C@]12C[C@H]1OCS2 → C1=C2SCOC12.F: 81.9, 43.7
C[C@H]1[C@H](S)C[C@]1(C)F → C=C1C[C@@H](S)[C@@H]1C.F: 63.4, 20.3
COC1(CCF)CC1 → C=CC1(OC)CC1.F: 64.5, 12.4
CCC(O)(F)CNC → CCC(=O)CNC.F: 45.3, 12.9
C[C@H](S)O[C@@]1(F)CCCO1 → CC(S)OC1=CCCO1.F: 42.5, 25.4
FC1NCSC1=S → F.S=C1C=NCS1: 41.9, 2.1
C[C@H]1N[C@@]1(F)CS → CC1=C(CS)N1.F: 69.5, 50.2
CN(C)O[C@]1(F)C[C@@H]1O → CN(C)OC1=CC1O.F: 73.8, 37.6
O[C@H]1C[C@@H](F)O1 → F.OC1C=CO1: 63.0, 28.4
CCCC(F)C(=O)CO → CCC[C@H]1O[C@@]12CO2.F: 71.0, 52.2